Calculated relative energies of isomers, kcal/mol (gas phase, electronic energies; best shapes found; ±0.6 kcal/mol)

| isomer | energy |
|---|---|
| C[C@@]12OCC[C@@H]1CC([S-])=C2[NH3+] | 0.0 |
| C[C@H]1CCO[C@@]1(C)C(=N)C=S | 5.3 |
| C[C@H]1CCNC(=C=S)[C@]1(C)O | 6.8 |
| C[C@H]1CCO[C@@]1(C)C(N)=C=S | 11.0 |
| C=C(C(N)=C=S)C(C)CCO | 22.6 |

---

| isomer | energy |
|---|---|
| CC1=C(C)C(Cl)CO1 | 0.0 |
| CC1=CCOC1CCl | 7.8 |
| C[C@@]12C[C@H](Cl)O[C@@H]1C2 | 15.2 |
| C[C@]12C[C@H]1OC[C@H]2Cl | 17.6 |
| CC1(C(Cl)CO)C=C1 | 50.1 |

---

| isomer | energy |
|---|---|
| COC(N)CC(C)=O | 0.0 |
| CCC(=O)C(N)OC | 2.7 |
| CO[C@H](N)[C@H]1O[C@@H]1C | 25.8 |

---

| isomer | energy |
|---|---|
| CC1=C(C)C(=O)C(N)(O)C1 | 0.0 |
| CC(=C=O)C(C)CC(N)=O | 8.2 |
| CC1=CC([NH3+])(O)C([O-])=C1C | 39.7 |

---

| isomer | energy |
|---|---|
| C=C(C=S)C(C)(O)O | 0.0 |
| CC(O)(O)C1=CSC1 | 2.3 |
| C[C@@]1(C=S)O[C@]1(C)O | 10.3 |
| C[C@]1(O)O[C@]1(C)C=S | 11.1 |

---

| isomer | energy |
|---|---|
| CC(S)(Cl)C1=NCOP1O | 0.0 |
| C[C@](S)(Cl)[C@@H]1N(C=O)P1O | 18.7 |
| C[C@](S)(Cl)[C@H](/N=C\O)P=O | 22.5 |
| CC(S)(Cl)C(/N=C\O)=P/O | 25.4 |
| CC(S)(Cl)/C(=N/C=O)PO | 29.1 |
| CC(S)(Cl)C1=NC(O)[PH]1=O | 34.6 |

---

| isomer | energy |
|---|---|
| CNC1=CCC(O)C1=S | 0.0 |
| C=NC1=C(S)C(O)CC1 | 8.2 |
| C/N=C1/CCC(O)C1=S | 8.7 |
| C/N=C(\C=S)CCC=O | 19.4 |
| CC/C(=N/C)C(=S)C=O | 20.0 |
| C/N=C1/CC[C@H]2O[C@@]12S | 25.4 |
| CNC(=C=S)CCC=O | 26.9 |

---

| isomer | energy |
|---|---|
| COC1=CCN=CS1 | 0.0 |
| CO[C@]12CC=N[C@H]1S2 | 2.3 |
| COC1=C[CH-]N=C[SH+]1 | 48.7 |
| COC1=CC1/N=C\S | 50.6 |

---

| isomer | energy |
|---|---|
| CC(C)C(N)=S | 0.0 |
| CCCC(N)=S | 1.0 |
| C[C@H]1C[C@@]1(N)S | 26.6 |
| C[C@H]1C[C@@]1([NH3+])[S-] | 51.8 |

---

| isomer | energy |
|---|---|
| C=CC(C)C/N=C/C | 0.0 |
| C=CNCC(C)C=C | 4.6 |
| C=CN1C[C@H](C)[C@H]1C | 6.4 |